[R]C1CS1 with methylamine: computed barriers for 6 substituents R (gas phase, no zero-point energy; relative to separate molecules; lowest routes found)

R = hydroxy: CN.OC1CS1 → CNC(O)CS

barrier, kcal/mol
CN.OC1CS1 → CNC(O)CS: 33.7 ± 0.4
CN.CSC1CS1 → CNC(CS)SC: 38.8 ± 0.5
CN.FC(F)(F)OC1CS1 → CNC(CS)OC(F)(F)F: 41.1 ± 0.7
CN.O=CC1CS1 → CNC(C=O)CS: 41.4 ± 0.5
CN.FCC1CS1 → CNC(CF)CS: 43.6 ± 0.5
C1CS1.CN → CNCCS: 45.1 ± 0.3